Calculated reaction path (gas phase, no zero-point energy; from a machine-learned potential, ±3 kJ/mol)

C=C=NC(P)(CP)N=C → N#CCC/N=C(\P)CP ([3,3] sigmatropic shift)

Start (Å)
C -1.140 1.701 1.888
C -0.287 1.235 1.003
N 0.555 0.882 0.196
C 0.613 -0.428 -0.456
P 2.291 -1.222 -0.151
C 0.486 -0.197 -1.965
P -1.096 0.542 -2.586
N -0.410 -1.391 -0.055
C -0.576 -1.614 1.184
H -2.050 2.177 1.558
H -0.925 1.620 2.941
H 3.033 -0.040 -0.364
H 2.274 -1.058 1.254
H 1.298 0.448 -2.307
H 0.600 -1.162 -2.459
H -1.066 1.724 -1.813
H -1.969 -0.131 -1.705
H -1.335 -2.329 1.480
H 0.005 -1.139 1.975

Saddle point (Å), 65 kJ/mol above the start
C -0.888 0.906 2.124
C -0.166 1.368 1.074
N 0.418 1.360 0.034
C 0.489 -0.378 -0.539
P 2.152 -0.968 0.083
C 0.522 -0.211 -2.046
P -0.979 0.464 -2.893
N -0.652 -0.926 -0.042
C -0.713 -1.161 1.246
H -1.953 1.087 2.122
H -0.402 0.806 3.086
H 2.880 0.126 -0.430
H 2.113 -0.429 1.386
H 1.359 0.432 -2.315
H 0.719 -1.191 -2.488
H -1.190 1.561 -2.031
H -1.932 -0.349 -2.248
H -1.646 -1.551 1.635
H 0.168 -1.327 1.864

Product (Å), -151 kJ/mol from the start
C -0.879 0.888 2.057
C 0.162 1.855 1.708
N 1.009 2.587 1.421
C 0.433 -0.605 -0.655
P 2.094 -1.100 0.032
C 0.374 -0.527 -2.162
P -1.267 -0.323 -2.991
N -0.619 -0.421 0.035
C -0.566 -0.492 1.479
H -1.829 1.241 1.660
H -0.957 0.837 3.143
H 2.830 -0.644 -1.078
H 2.326 0.063 0.797
H 1.011 0.300 -2.485
H 0.842 -1.424 -2.577
H -1.750 0.725 -2.181
H -1.957 -1.314 -2.262
H -1.344 -1.180 1.809
H 0.390 -0.851 1.873

Changing bonds at start, saddle and product (Å; atoms numbered as listed): N3–C4 1.46, 1.83, 3.85; C1–C9 3.44, 2.25, 1.53


CO[C@H](CC=S)[C@@H]1CO1 → COC(CC=O)CC=S

Start (Å)
C -1.145 1.217 1.651
O -0.280 0.156 1.294
C 0.225 0.266 -0.018
C -0.865 0.158 -1.095
C -1.728 -1.046 -0.912
S -3.330 -1.019 -0.709
C 1.253 -0.824 -0.155
C 2.678 -0.531 -0.077
O 2.039 -0.752 -1.342
H -2.086 1.172 1.101
H -0.667 2.183 1.472
H -1.350 1.110 2.712
H 0.727 1.232 -0.152
H -0.348 0.085 -2.057
H -1.485 1.052 -1.111
H -1.215 -2.005 -0.921
H 0.917 -1.821 0.110
H 2.996 0.489 0.099
H 3.367 -1.309 0.221

Saddle point (Å), 253 kJ/mol above the start
C -1.406 1.330 1.548
O -0.424 0.318 1.417
C 0.220 0.311 0.159
C -0.763 0.012 -0.997
C -1.511 -1.259 -0.780
S -3.117 -1.393 -0.692
C 1.321 -0.672 0.300
C 2.564 -0.491 -0.467
O 2.274 0.157 -1.614
H -2.289 1.119 0.942
H -0.998 2.305 1.267
H -1.690 1.349 2.595
H 0.674 1.290 -0.069
H -0.161 -0.066 -1.905
H -1.463 0.838 -1.113
H -0.899 -2.155 -0.678
H 1.089 -1.612 0.789
H 3.374 -0.057 0.146
H 2.907 -1.512 -0.737

Product (Å), -95 kJ/mol from the start
C -1.181 1.475 1.544
O -0.242 0.428 1.402
C 0.306 0.342 0.102
C -0.749 -0.032 -0.950
C -1.522 -1.256 -0.584
S -3.121 -1.320 -0.370
C 1.447 -0.653 0.207
C 2.354 -0.694 -0.988
O 2.243 0.017 -1.959
H -2.110 1.262 1.010
H -0.764 2.419 1.180
H -1.395 1.564 2.605
H 0.718 1.314 -0.190
H -0.225 -0.198 -1.895
H -1.441 0.797 -1.099
H -0.942 -2.168 -0.456
H 1.088 -1.666 0.410
H 2.064 -0.390 1.072
H 3.177 -1.429 -0.928

Bond lengths, start to saddle to product (Å; atoms in order): C7–O9 1.43, 2.29, 2.40; C8–H18 1.08, 1.11, 2.10; C7–H18 2.20, 2.15, 1.09